Isomers, calculated energies in kJ/mol (gas phase, electronic energies; best shapes found; ±3 kJ/mol)

CCCCC[SiH2]O < CCC(CC)O[SiH3] < CCC(O)CC[SiH3]
0, 66, 164

C=C(CN)/C(=C/C(C)C)SC < CSC1(C)CN/C1=C/C(C)C < CSC(C)(C#CC(C)C)CN < CC(C)C1NCC2(C)[C-]1[S+]2C
0, 21, 47, 167

CC(=[OH+])C/C=C\N=C=S < C/C(O)=[S+]/C1=NCC=C1 < C=CCN=C=[S+]C(C)=O < C=C=[O+]CCCN=C=S
0, 11, 46, 204

C[C@]12C[C@@H]3C=C[C@H]1[C@H]2C3=O < C=C(C)C1C=CC=CC1=O < CC1=CC=CC(C=C=O)C1 < C=C1CO[C@H]2C=CC=C[C@H]12
0, 32, 61, 104